Computed reactions and their energies (electronic energies, gas phase; reactants and products apart; closed-shell steps only; machine-learned potential, ±0.7 kcal/mol)

{"reactant": "CCPC(=C=CO)C(C)C", "reactions_kcal_mol": [{"product": "C=C.CC(C)C(=P)/C=C\\O", "reaction_energy": 11, "type": "loss of ethylene"}, {"product": "CC/P=C(/C=C\\O)C(C)C", "reaction_energy": -18, "type": "[1,3] hydrogen shift"}, {"product": "CCP/C(=C\\C=O)C(C)C", "reaction_energy": -22, "type": "[1,3] hydrogen shift"}, {"product": "C=CC.CCPC#CCO", "reaction_energy": 26, "type": "loss of propene"}, {"product": "C#C/C(=P/CC)C(C)C.O", "reaction_energy": 12, "type": "loss of water"}]}
{"reactant": "C=C(O)C#CN(C)N", "reactions_kcal_mol": [{"product": "CC(=O)C#CN(C)N", "reaction_energy": -13, "type": "[1,3] hydrogen shift"}, {"product": "C#CN(C)N.C=C=O", "reaction_energy": 19, "type": "loss of ketene"}, {"product": "C=C([O-])C=C=[N+](C)N", "reaction_energy": 23, "type": "[1,3] hydrogen shift"}, {"product": "C=C(O)/C=[C-]/[N+](C)=N", "reaction_energy": 11, "type": "[1,4] hydrogen shift"}, {"product": "C=[N+](N)[C-]=C=C(C)O", "reaction_energy": 34, "type": "[1,6] hydrogen shift"}, {"product": "C#CC#CN(C)N.O", "reaction_energy": 26, "type": "loss of water"}]}
{"reactant": "CCSC#COC", "reactions_kcal_mol": [{"product": "C=C.COC=C=S", "reaction_energy": 13, "type": "loss of ethylene"}]}
{"reactant": "COC1(Br)CC=CC1", "reactions_kcal_mol": [{"product": "Br.COC1=CC=CC1", "reaction_energy": 16, "type": "loss of hydrogen bromide"}, {"product": "CBr.O=C1CC=CC1", "reaction_energy": 2, "type": "loss of bromomethane"}, {"product": "Br[C@@]12CC[C@@H](CO1)C2", "reaction_energy": -11}]}
{"reactant": "CSCC(F)c1ccccc1", "reactions_kcal_mol": [{"product": "CS/C=C/c1ccccc1.F", "reaction_energy": 10, "type": "loss of hydrogen fluoride"}, {"product": "CS[C@@H]1[C@@H](F)C12C=CCC=C2", "reaction_energy": 42}]}
{"reactant": "CCC1C=C1O.OC#C[SiH3]", "reactions_kcal_mol": [{"product": "CC[C@@H]1C[C@@]1(O)C([SiH3])=C=O", "reaction_energy": -78, "type": "addition"}, {"product": "CC[C@@H]1C(=O)[C@H]1/C(O)=C/[SiH3]", "reaction_energy": -66, "type": "addition"}, {"product": "C#CO.CC[C@@H]1C(=O)[C@H]1[SiH3]", "reaction_energy": -15}]}